Computed reactions and their energies (gas phase, no zero-point energy; ±0.6 kcal/mol)

reactant: CC(=O)C(=O)[C:1]1([OH:2])[SiH2][O:3]1
product: CC(=O)C(=O)[C:1]([SiH2][OH:3])=[O:2]
bonds: broken C1–O3, O2–H4; formed O3–H4
reaction energy: -24.6 kcal/mol

reactant: C[C:1](C(=O)C1(O)O[SiH2:3]1)=[O:2]
product: C[C@H:1]1C(=O)[C@]2(O)O[Si@@H:3]2[O:2]1
bonds: broken Si3–H4; formed C1–H4, O2–Si3
reaction energy: -28.4 kcal/mol